Calculated relative energies of isomers, kcal/mol (electronic energies, gas phase; best shapes found; ±0.6 kcal/mol)

C=C([SiH2]C)C(=S)CC < C=C([SiH2]C)/C(S)=C/C < C/C=C1\SC1(C)[SiH2]C < C[SiH2]C1=C(S)C(C)C1 < C[SiH2][C@]1(C)C(=S)[C@H]1C
0.0, 2.9, 5.2, 7.9, 16.2

C=C[C@]1(C)C(=O)ON(C)[C@H]1C < C=CC(C)(C=C)C(=O)ONC < C=CC(C)(C=C)C1(O)ON1C
0.0, 19.7, 40.0

O=C/C(F)=C\C1CN1 < FC1=C[C@H]2CNO[C@@H]12 < O=NCC1C=C(F)C1 < F[C@@]12C[C@H]3CN1O[C@H]32
0.0, 24.1, 37.5, 38.4

OCOC1=C2CC2C=CO1 < OCOC1=C2C=CC2CO1 < OCOC1=C=CC=CCO1
0.0, 2.6, 3.1